Lowest calculated barriers found (gas phase, electronic energies; products apart, ions in contact)

reactant: C[C@@H]1[Si@H](N)C[C@@]1(C)N
product: C=C(C)C(C)[SiH](N)N
barrier: 41.3 ± 0.6 kcal/mol
reaction energy: -22.7 ± 0.6 kcal/mol

reactant: C[C@@H]1[Si@H](N)C[C@@]1(C)N
product: CCC(C)(N)C[SiH]=N
barrier: 72.5 ± 0.6 kcal/mol
reaction energy: +25.3 ± 0.6 kcal/mol

reactant: C=NN(C)C(Br)CC[SiH3]
product: Br.C=NN(C)/C=C/C[SiH3]
barrier: 27.3 ± 0.7 kcal/mol
reaction energy: +22.6 ± 0.7 kcal/mol

reactant: C=NN(C)C(Br)CC[SiH3]
product: C=N[NH+](C)/C=C/C[SiH3].[Br-]
barrier: 79.5 ± 0.6 kcal/mol
reaction energy: +29.6 ± 0.7 kcal/mol

reactant: C=NN(C)C(Br)CC[SiH3]
product: [CH]NN(C)C(Br)CC[SiH3]
barrier: 82.7 ± 0.6 kcal/mol
reaction energy: +39.3 ± 0.6 kcal/mol

reactant: C[C@@H]1CC(=N)[C@]1(C)CN
product: C=N.CC1=C(N)CC1C
barrier: 45.7 ± 0.7 kcal/mol
reaction energy: +27.3 ± 0.6 kcal/mol

reactant: C[C@@H]1CC(=N)[C@]1(C)CN
product: C[C@@H]1C[C]N[C@]1(C)CN
barrier: 80.1 ± 2.1 kcal/mol
reaction energy: +17.3 ± 0.6 kcal/mol

reactant: C[C@@H]1CC(=N)[C@]1(C)CN
product: CC(C)C(C)(C#N)CN
barrier: 83.3 ± 0.7 kcal/mol
reaction energy: -19.8 ± 0.6 kcal/mol

reactant: OB(O)CSSCCF
product: C=S.OB(O)SCCF
barrier: 50.4 ± 0.6 kcal/mol
reaction energy: +21.0 ± 0.6 kcal/mol

reactant: OB(O)CSSCCF
product: C=CSSCB(O)O.F
barrier: 63.3 ± 0.7 kcal/mol
reaction energy: +12.6 ± 0.6 kcal/mol

reactant: OB(O)CSSCCF
product: FCCS.OB(O)C=S
barrier: 65.2 ± 0.6 kcal/mol
reaction energy: +32.5 ± 0.6 kcal/mol

reactant: OB(O)CSSCCF
product: FCC=S.OB(O)CS
barrier: 71.8 ± 0.6 kcal/mol
reaction energy: +31.1 ± 0.6 kcal/mol